Lowest calculated barriers found (gas phase, electronic energies; products apart; closed-shell steps only; machine-learned potential)

**CN/C=C1\NCCC=C1N**
  CNCC1=[NH+]CCC=C1[NH-]   barrier 239 ± 3 kJ/mol, reaction energy 139 ± 3 kJ/mol

**C=C(C=N)/C=C\O**
  C/C(C=N)=C\C=O   barrier 135 ± 2 kJ/mol, reaction energy -9 ± 2 kJ/mol
  N/C=C1/CC1C=O   barrier 214 ± 2 kJ/mol, reaction energy 82 ± 2 kJ/mol
  N=C[C@H]1C[C@@H]1C=O   barrier 306 ± 3 kJ/mol, reaction energy 28 ± 2 kJ/mol

**C#CC(=N)C(C)(N)CC**
  C#C/C(N)=C(\C)N.C=C   barrier 225 ± 3 kJ/mol, reaction energy 98 ± 3 kJ/mol
  C=C=C=N.CCC(C)=N   barrier 249 ± 3 kJ/mol, reaction energy 117 ± 3 kJ/mol
  C/C=C(/C)N.C=C=C=N   barrier 256 ± 3 kJ/mol, reaction energy 130 ± 3 kJ/mol
  CCC1(C)NC=CC1=N   barrier 340 ± 9 kJ/mol, reaction energy -148 ± 3 kJ/mol
  C=C1N=C1C(C)(N)CC   barrier 378 ± 3 kJ/mol, reaction energy 59 ± 3 kJ/mol

**CC(Cl)N1COC=CS1**
  C=NC(C)Cl.O=CC=S   barrier 121 ± 3 kJ/mol, reaction energy 74 ± 3 kJ/mol
  C/C=N/COC(Cl)C=S   barrier 182 ± 3 kJ/mol, reaction energy 33 ± 3 kJ/mol
  C/C(Cl)=N\COCC=S   barrier 231 ± 3 kJ/mol, reaction energy 42 ± 3 kJ/mol
  CC(Cl)/N=C/OCC=S   barrier 300 ± 3 kJ/mol, reaction energy -9 ± 3 kJ/mol

**CCCC(C)(Cl)CS**
  CCC/C(C)=C/S.Cl   barrier 214 ± 2 kJ/mol, reaction energy 79 ± 2 kJ/mol
  C=C(CS)CCC.Cl   barrier 224 ± 2 kJ/mol, reaction energy 89 ± 2 kJ/mol
  CC/C=C(/C)CS.Cl   barrier 238 ± 2 kJ/mol, reaction energy 84 ± 2 kJ/mol
  C=S.CCCC(C)Cl   barrier 359 ± 2 kJ/mol, reaction energy 120 ± 2 kJ/mol
  CCCCC(C)(S)Cl   barrier 412 ± 2 kJ/mol, reaction energy 19 ± 2 kJ/mol

**C=N/C(CN)=C(/C)CF**
  CC1(CF)CN=C1CN   barrier 161 ± 3 kJ/mol, reaction energy -6 ± 3 kJ/mol
  C=C(C)/C(CN)=N\CF   barrier 172 ± 3 kJ/mol, reaction energy -18 ± 3 kJ/mol
  C/N=C1\[C@H](N)[C@@]1(C)CF   barrier 244 ± 3 kJ/mol, reaction energy 70 ± 3 kJ/mol
  C=N.CN=C=C(C)CF   barrier 251 ± 3 kJ/mol, reaction energy 118 ± 3 kJ/mol
  C[C@H]1C(CN)=NC[C@H]1F   barrier 318 ± 3 kJ/mol, reaction energy -108 ± 3 kJ/mol